Calculated reactions, lowest barriers found (gas phase, electronic energies; products apart; closed-shell steps only)

From CC(N)[Si](C)(C)C
* C=C[Si](C)(C)C.N, barrier 70.2 ± 0.5 kcal/mol, reaction energy +12.8 ± 0.5 kcal/mol
* CC(C)[Si](C)(C)N, barrier 76.1 ± 0.6 kcal/mol, reaction energy -20.9 ± 0.5 kcal/mol
* C.C[Si](C)(C)C=N, barrier 79.0 ± 2.1 kcal/mol, reaction energy +17.3 ± 0.5 kcal/mol
* C.CC1N[Si]1(C)C, barrier 82.7 ± 0.5 kcal/mol, reaction energy +26.0 ± 0.5 kcal/mol
* C.C=[Si](C)C(C)N, barrier 93.2 ± 0.5 kcal/mol, reaction energy +51.6 ± 0.5 kcal/mol
* C.CC(N)=[Si](C)C, barrier 94.5 ± 0.5 kcal/mol, reaction energy +47.7 ± 0.5 kcal/mol
* CC(=N)[Si](C)(C)C.[H][H], barrier 101.1 ± 0.5 kcal/mol, reaction energy +27.6 ± 0.5 kcal/mol
* C.C[Si]1(C)CC1N, barrier 103.1 ± 0.6 kcal/mol, reaction energy +38.6 ± 0.5 kcal/mol


From CSC(N)CCC(C)=O
* CC(=O)CCC=N.CS, barrier 49.0 ± 0.6 kcal/mol, reaction energy +18.5 ± 0.6 kcal/mol
* C=C(O)CCC(N)SC, barrier 70.2 ± 0.6 kcal/mol, reaction energy +13.0 ± 0.6 kcal/mol
* CSC(N)C/C=C(/C)O, barrier 72.5 ± 0.6 kcal/mol, reaction energy +12.0 ± 0.6 kcal/mol
* C[NH2+]C([S-])CCC(C)=O, barrier 74.3 ± 0.6 kcal/mol, reaction energy +22.5 ± 0.6 kcal/mol
* CS/C=C/CC(C)=O.N, barrier 76.7 ± 0.6 kcal/mol, reaction energy +18.1 ± 0.6 kcal/mol


From COCCC(N)C(=O)O
* COCCC1NC1(O)O, barrier 68.1 ± 0.6 kcal/mol, reaction energy +33.8 ± 0.6 kcal/mol
* COCCCN.O=C=O, barrier 75.8 ± 0.6 kcal/mol, reaction energy -3.5 ± 0.6 kcal/mol
* COCCC(N)=C=O.O, barrier 85.4 ± 0.6 kcal/mol, reaction energy +42.2 ± 0.6 kcal/mol
* CCOC.N=CC(=O)O, barrier 109.6 ± 0.7 kcal/mol, reaction energy +21.3 ± 0.6 kcal/mol
* COCCC(O)C(N)=O, barrier 116.8 ± 0.6 kcal/mol, reaction energy -3.9 ± 0.6 kcal/mol


From COCCC(N)CC(=O)O
* COCCC1CC(O)(O)N1, barrier 60.3 ± 0.7 kcal/mol, reaction energy +25.0 ± 0.7 kcal/mol
* COCCC1CC(=O)N1.O, barrier 63.6 ± 0.7 kcal/mol, reaction energy +21.1 ± 0.7 kcal/mol
* COC/C=C/CC(=O)O.N, barrier 70.2 ± 0.7 kcal/mol, reaction energy +16.7 ± 0.7 kcal/mol
* COCCC(C)N.O=C=O, barrier 80.0 ± 0.7 kcal/mol, reaction energy -5.0 ± 0.7 kcal/mol
* COCCC(N)CO.[C-]#[O+], barrier 109.1 ± 0.7 kcal/mol, reaction energy +27.6 ± 0.7 kcal/mol


From CCCC(N)O
* CCCC=O.N, barrier 41.4 ± 0.4 kcal/mol, reaction energy +9.8 ± 0.4 kcal/mol
* CCCC=N.O, barrier 53.2 ± 0.4 kcal/mol, reaction energy +12.9 ± 0.4 kcal/mol
* CC/C=C\N.O, barrier 59.0 ± 0.4 kcal/mol, reaction energy +14.6 ± 0.4 kcal/mol
* CC/C=C/N.O, barrier 59.5 ± 0.4 kcal/mol, reaction energy +14.8 ± 0.4 kcal/mol
* CC[CH-]C([NH3+])O, barrier 73.5 ± 0.4 kcal/mol, reaction energy +70.7 ± 0.4 kcal/mol
* CC/C=C\O.N, barrier 77.2 ± 0.4 kcal/mol, reaction energy +18.3 ± 0.4 kcal/mol
* CCC.NC=O, barrier 80.7 ± 0.4 kcal/mol, reaction energy -0.5 ± 0.4 kcal/mol
* CCCC(=N)O.[H][H], barrier 94.7 ± 0.4 kcal/mol, reaction energy +18.4 ± 0.4 kcal/mol


From N#CCCN
* C=C=N.C=N, barrier 57.7 ± 0.3 kcal/mol, reaction energy +49.1 ± 0.3 kcal/mol
* C=CC#N.N, barrier 58.5 ± 0.4 kcal/mol, reaction energy +16.2 ± 0.4 kcal/mol
* C=C=NCN, barrier 70.2 ± 0.4 kcal/mol, reaction energy +28.9 ± 0.3 kcal/mol
* C=N.CC#N, barrier 73.2 ± 0.4 kcal/mol, reaction energy +21.2 ± 0.3 kcal/mol
* C=C.N#CN, barrier 81.0 ± 0.4 kcal/mol, reaction energy +27.4 ± 0.3 kcal/mol
* [C]1CCNN1, barrier 89.5 ± 0.4 kcal/mol, reaction energy +58.5 ± 0.3 kcal/mol
* NCC1C=N1, barrier 89.8 ± 2.0 kcal/mol, reaction energy +44.4 ± 0.3 kcal/mol
* C=CN.[C-]#[NH+], barrier 91.1 ± 2.0 kcal/mol, reaction energy +41.8 ± 0.4 kcal/mol
* N=C1CCN1, barrier 91.7 ± 0.4 kcal/mol, reaction energy +15.7 ± 0.3 kcal/mol
* N=C=CCN, barrier 93.7 ± 0.4 kcal/mol, reaction energy +27.7 ± 0.4 kcal/mol